Computed reactant, transition state and product (gas phase, no zero-point energy; ±3 kJ/mol)

CC(C)(C)C(S)OCO → C=O.CC(C)(C)C=O.S

23
reactant, positions in Å
C 0.59 0.36 2.11
C 0.71 -0.04 0.64
C 1.80 0.79 -0.04
C 1.09 -1.52 0.56
C -0.65 0.13 -0.05
S -1.31 1.85 -0.04
O -0.55 -0.40 -1.34
C -1.72 -0.35 -2.13
O -2.86 -0.83 -1.47
H -0.16 -0.25 2.61
H 1.55 0.20 2.61
H 0.32 1.40 2.22
H 1.62 1.86 0.10
H 2.77 0.56 0.39
H 1.84 0.58 -1.11
H 1.26 -1.83 -0.47
H 2.00 -1.70 1.13
H 0.29 -2.15 0.98
H -1.40 -0.41 0.52
H -0.42 2.36 -0.89
H -1.52 -1.01 -2.97
H -1.89 0.67 -2.47
H -3.27 -0.08 -1.02

23
transition state, 163 kJ/mol above the reactant
C 0.52 0.10 2.04
C 0.83 -0.27 0.59
C 1.84 0.69 -0.03
C 1.37 -1.72 0.53
C -0.44 -0.31 -0.21
S -1.81 2.12 0.22
O -0.40 -0.33 -1.45
C -2.04 -0.11 -2.17
O -2.90 -0.05 -1.23
H -0.23 -0.56 2.46
H 1.43 0.01 2.63
H 0.16 1.12 2.10
H 1.44 1.71 -0.01
H 2.76 0.66 0.54
H 2.05 0.42 -1.06
H 1.61 -2.00 -0.49
H 2.28 -1.78 1.14
H 0.65 -2.43 0.94
H -1.37 -0.55 0.29
H -1.28 2.70 -0.87
H -2.04 -1.00 -2.80
H -1.72 0.82 -2.64
H -2.63 0.95 -0.63

23
product, 73 kJ/mol relative to the reactant
C 0.65 0.13 1.86
C 1.06 -0.36 0.46
C 2.18 0.49 -0.11
C 1.47 -1.83 0.54
C -0.16 -0.30 -0.41
S -2.24 2.66 0.42
O -0.22 0.21 -1.51
C -2.78 -0.08 -2.12
O -3.23 -0.37 -1.04
H -0.17 -0.47 2.25
H 1.50 0.03 2.54
H 0.34 1.17 1.83
H 1.88 1.54 -0.18
H 3.06 0.43 0.53
H 2.45 0.16 -1.11
H 1.78 -2.20 -0.44
H 2.31 -1.94 1.23
H 0.66 -2.45 0.91
H -1.06 -0.80 0.00
H -1.39 2.53 -0.61
H -2.49 -0.84 -2.85
H -2.67 0.97 -2.43
H -2.85 1.50 0.13

Changing bonds at start, saddle and product (Å; atoms numbered as listed): C5–S6 1.84, 2.82, 3.71; O7–C8 1.41, 1.80, 2.66; O9–H23 0.96, 1.20, 2.24; S6–H23 2.92, 1.66, 1.34


COC(Cl)CC#CCl → CO/C=C\C#CCl.Cl (loss of hydrogen chloride)

14
reactant, positions in Å
C -1.16 -0.49 1.95
O -0.42 -0.59 0.74
C 0.34 0.51 0.47
Cl -0.68 1.96 0.06
C 1.27 0.20 -0.69
C 0.56 -0.22 -1.90
C 0.00 -0.58 -2.90
Cl -0.77 -1.08 -4.25
H -1.65 -1.45 2.09
H -1.91 0.30 1.88
H -0.50 -0.29 2.79
H 0.92 0.84 1.34
H 1.94 -0.59 -0.37
H 1.87 1.09 -0.90

14
transition state, 170 kJ/mol above the reactant
C -1.44 -0.05 1.73
O -0.78 -0.40 0.48
C 0.50 -0.41 0.51
Cl 0.94 2.30 0.88
C 1.26 -0.23 -0.67
C 0.61 -0.32 -1.95
C 0.07 -0.37 -3.03
Cl -0.66 -0.43 -4.49
H -1.01 -0.63 2.54
H -2.48 -0.30 1.58
H -1.28 1.01 1.87
H 1.00 -0.43 1.47
H 2.27 -0.61 -0.61
H 1.33 0.95 -0.30

14
product, 43 kJ/mol relative to the reactant
C -0.74 0.32 2.00
O -0.25 0.07 0.69
C 0.86 -0.70 0.62
Cl -2.24 1.75 -1.18
C 1.45 -0.97 -0.54
C 0.99 -0.46 -1.78
C 0.58 -0.01 -2.83
Cl 0.03 0.59 -4.25
H -0.98 -0.62 2.50
H -1.64 0.92 1.89
H 0.00 0.86 2.59
H 1.23 -1.09 1.56
H 2.33 -1.60 -0.53
H -1.29 1.01 -0.72

Changing bonds at start, saddle and product (Å; atoms numbered as listed): C3–Cl4 1.82, 2.77, 4.34; C5–H14 1.09, 1.25, 3.39; Cl4–H14 2.86, 1.83, 1.29


CN(BCN)C#C/C=C\S → CN(BCN)C=C=CC=S ([1,5] hydrogen shift)

21
reactant, positions in Å
C -0.62 -1.18 -0.83
N -0.42 0.01 0.02
B -1.42 0.69 0.75
C -2.96 0.36 0.71
N -3.51 -0.13 -0.56
C 0.88 0.39 0.13
C 2.05 0.69 0.18
C 3.42 1.05 0.25
C 4.42 0.18 0.02
S 4.27 -1.50 -0.40
H -0.09 -2.02 -0.39
H -0.20 -0.99 -1.82
H -1.68 -1.39 -0.91
H -1.02 1.55 1.46
H -3.11 -0.43 1.46
H -3.50 1.23 1.10
H -4.51 -0.25 -0.48
H -3.37 0.57 -1.28
H 3.66 2.07 0.50
H 5.45 0.52 0.08
H 2.93 -1.53 -0.34

21
transition state, 121 kJ/mol above the reactant
C -0.35 -1.34 -0.93
N -0.19 -0.10 -0.17
B -1.18 0.49 0.65
C -2.67 -0.03 0.76
N -3.28 -0.49 -0.50
C 1.06 0.46 -0.26
C 1.79 1.45 0.11
C 3.13 1.57 0.44
C 3.90 0.41 0.34
S 3.33 -1.13 -0.06
H 0.30 -2.11 -0.51
H -0.07 -1.17 -1.97
H -1.39 -1.66 -0.88
H -0.83 1.44 1.28
H -2.65 -0.89 1.45
H -3.27 0.73 1.27
H -4.25 -0.74 -0.35
H -3.29 0.27 -1.17
H 3.64 2.52 0.50
H 4.97 0.54 0.31
H 1.97 -0.34 -0.69

21
product, 7 kJ/mol relative to the reactant
C -0.69 -1.24 -1.46
N -0.20 -0.11 -0.68
B -0.88 0.50 0.38
C -2.33 0.09 0.88
N -3.31 -0.19 -0.18
C 1.12 0.26 -1.04
C 2.04 0.67 -0.21
C 2.99 1.08 0.60
C 3.97 0.19 1.22
S 4.08 -1.42 1.03
H -0.08 -2.13 -1.26
H -0.61 -1.02 -2.53
H -1.73 -1.43 -1.21
H -0.29 1.38 0.93
H -2.20 -0.83 1.47
H -2.68 0.84 1.59
H -4.22 -0.39 0.23
H -3.43 0.62 -0.76
H 3.07 2.13 0.85
H 4.68 0.69 1.88
H 1.35 0.19 -2.10

Bond lengths, start to saddle to product (Å; atoms in order): S10–H21 1.34, 1.70, 4.45; C6–H21 2.85, 1.29, 1.09